Easiest reactions found, calculated (gas phase, no zero-point energy; relative to separate molecules; machine-learned potential, ±0.8 kcal/mol)

reaction, barrier, reaction energy (kcal/mol)
CC#CC(C)Cl.N#C/C=C/O>>C/C(=C\[C@@H](C)Cl)[C@@H](C#N)C=O  25.0  -37.8
CC#CC(C)Cl.N#C/C=C/O>>CC#C[C@@H](Cl)C[C@H](O)C=C=N  79.8  5.0